Calculated reactions (electronic energies, gas phase; relative to separate molecules; machine-learned potential)

Start: CC1=NOCON1C

| product | barrier (kJ/mol) | kind |
|---|---|---|
| C/N=C(\C)N=O.C=O | 134 ± 3 | retro-[4+2] cycloaddition |
| CN/C(C)=N\OC=O | 200 ± 9 |  |
| C/N=C(\C)NOC=O | 233 ± 3 |  |

Start: CNC(O)(NC)C(=O)C(N)Cl

| product | barrier (kJ/mol) | kind |
|---|---|---|
| CN.CNC(=O)C(=O)C(N)Cl | 160 ± 3 | loss of methylamine |
| C/N=C(/NC)C(=O)C(N)Cl.O | 217 ± 3 | loss of water |
| C/N=C(/O)C(=O)C(N)Cl.CN | 220 ± 3 | loss of methylamine |
| CNC.N=C(O)C(=O)C(N)Cl | 341 ± 3 | loss of dimethylamine |

Start: C=C=NC(N)N.CN1BN1

| product | barrier (kJ/mol) | kind |
|---|---|---|
| C=C=NC(N)[NH2+][BH-]1NN1C | 53 ± 3 | addition |